Loss of water, calculated reaction energy (gas phase, no zero-point energy; reactants and products apart; closed-shell steps only)

(reaction energy; eV)
C/C(=C/O)C(C)(N)O | C/C(N)=C(/C)C=O.O | 0.12 ± 0.02
CC1(C)N=NS1.O=CC(O)O | CC1(C)N=NS1.O.O=CC=O | 0.59 ± 0.03
CCC(O)(OC)C(O)O | CCC(O)(C=O)OC.O | 0.43 ± 0.02
OC1(O)CC=NNC1 | O.O=C1CC=NNC1 | 0.46 ± 0.02
CC(N)(O)C1=CON1 | CC(=N)C1=CON1.O | 0.36 ± 0.02
CNC(C)(O)C#CO | C/N=C(\C)C#CO.O | 0.35 ± 0.02
CO[Si@@H](O)[C@@H](PN)N(C)O | C=N[C@H](PN)[Si@H](O)OC.O | -1.00 ± 0.03
CCOCC(N)(O)CN | CCOCC(=N)CN.O | 0.67 ± 0.03
N=CC1(O)CNOP1 | N=CC1=CNOP1.O | 0.38 ± 0.02
CC1(O)CCN=C1Br | CC1=CCN=C1Br.O | 0.36 ± 0.02
CC(C)[C@@H](C)[C@@H](C)CO | C=C(C)C(C)C(C)C.O | 0.36 ± 0.02
C=C[C@@H](O)[C@@](C)(O)CC | C=C/C(O)=C(\C)CC.O | 0.43 ± 0.02
CC(O)C1(C#N)CC1 | C=CC1(C#N)CC1.O | 0.73 ± 0.02
O[C@@H]1CC[C@H]1CF | FCC1C=CC1.O | 0.83 ± 0.02
C=CC(O)OCCl | C=C=COCCl.O | 1.51 ± 0.02